Partners for CC(C)CC=N: lowest computed barriers found (gas phase, electronic energies; reactants and products apart; closed-shell steps only; ±0.6 kcal/mol)

methanol: CC(C)C.COC=N, barrier 85 kcal/mol, ΔE -7 kcal/mol
hydrazine: CC(C)CC(N)NN, barrier 44 kcal/mol, ΔE -18 kcal/mol
hydrazoic acid: CC(C)CC(N)N=[N+]=[N-], barrier 10 kcal/mol, ΔE -16 kcal/mol
methanethiol: CSC(N)CC(C)C, barrier 29 kcal/mol, ΔE -19 kcal/mol
hydrogen fluoride: CC(C)CC(N)F, barrier 28 kcal/mol, ΔE -17 kcal/mol
trimethylphosphine: CC(C)C.CP(C)CC=N, barrier 110 kcal/mol, ΔE 0 kcal/mol
formic acid: CC(C)C/C=N/C=O.O, barrier 43 kcal/mol, ΔE 5 kcal/mol